Isomers by computed energy, kcal/mol (gas phase, electronic energies; best shapes found; from a machine-learned potential)

O=CC1=CC=CC12CS2 < O=C[C@@]12C[C@@H]1C=CC2=S < O=CC12C=CC=C1CS2 < O=CC12C=CC=C1SC2 < O=CC1C=CC2=C1CS2 < C1=C[C@@]23SC[C@]24[C@H]3O[C@H]14 < O=CC12[C-]3C=CC1C[S+]32
0.0, 4.0 ± 0.6, 14.6 ± 0.6, 16.4 ± 0.6, 20.0 ± 0.6, 57.8 ± 0.6, 58.0 ± 0.6

C=C/C(Cl)=C(\F)CCl < C=C/C(Cl)=C(/F)CCl < C/C=C(Cl)/C(F)=C\Cl < C[C@@H]1C(Cl)=C(F)[C@@H]1Cl
0.0, 1.1 ± 0.6, 2.5 ± 0.6, 5.3 ± 0.6

CNSCCN=C=S < CNSCC(=N)C=S < CNSCC1NC1=S < CNSCC1N=C1S < CN[S+]1CC1C(=N)[S-]
0.0, 17.7 ± 0.6, 33.6 ± 0.6, 35.9 ± 0.6, 42.3 ± 0.6

C=C(F)C(=O)Cl < FC1=C(Cl)OC1 < FC1[CH-][O+]=C1Cl
0.0, 40.9 ± 0.4, 82.6 ± 2.0